Loss of ammonia, calculated barrier and reaction energy (gas phase, no zero-point energy; products apart; closed-shell steps only; from a machine-learned potential, ±0.6 kcal/mol)

(barrier, reaction energy; kcal/mol)
NC(N)(O)CCP | N.N=C(O)CCP | 54 | 7
CN/C=C(\C)NCN | C=N/C(C)=C/NC.N | 58 | 11
CNNCN | C=NNC.N | 60 | 7
C[C@@H]1[C@@H](CO)C1(N)N | C[C@H]1C(=N)[C@@H]1CO.N | 62 | 25
CC(C(=N)N)N(C)SN | CC(C#N)N(C)SN.N | 65 | 13
C=C1CN(N)C1O | C=C1CN=C1O.N | 68 | -16
CC1(N)C(=S)C/C1=N\O | C=C1C(=S)C/C1=N\O.N | 68 | 15
NCC(=C=O)C(O)(O)CON | N.NCC(=C=O)C(O)(O)C=O | 71 | -30
CC[C@@]1(N)CC[C@@H](C)C1 | CCC1=CC(C)CC1.N | 72 | 13
C[C@@H](F)[C@H](N)[C@H](N)S | CC(F)/C(N)=C/S.N | 72 | 10
CC(C)=C(F)OC(C)CN | C=C(C)OC(F)=C(C)C.N | 75 | 13
NS[C@@H]1C[C@@H](N)CO1 | N.NSC1CC=CO1 | 78 | 14